Hydrogen shift, calculated (gas phase, electronic energies; closed-shell steps only; from a machine-learned potential)

barrier, reaction energy in kJ/mol
CC(=N)OCc1ccc(N)cc1 | CC(=N)OCC1=CCC(=N)C=C1 | 338 ± 4 | 112 ± 4
CC[N+]1=CC[BH2-]1 | CCN1BCC1 | 164 ± 2 | -85 ± 2
CC1=CO[C@@H](C)[C@H]1O[SiH3] | CC1=C[OH+]C(C)[C-]1O[SiH3] | 362 ± 3 | 335 ± 3
CC(C)C1(C)OC[SiH2]1 | CC(C)C1(C)[OH+]C[SiH-]1 | 291 ± 2 | 223 ± 2
COC(=N)Cc1ccc(N)cc1 | COC(=N)CC1=CCC(=N)C=C1 | 340 ± 4 | 115 ± 4
CN1CSCC(O)C1 | C[NH+]1CSC[C-](O)C1 | 318 ± 2 | 304 ± 2
Nc1ccc(C(O)S)cc1 | N=C1C=CC(C(O)S)=CC1 | 352 ± 3 | 117 ± 3
C[C@@H]1NPN2CC[C@@H](N)[C@H]12 | CC1NP[NH+]2CC[C-](N)C12 | 333 ± 3 | 314 ± 3
CC12CN1N(P)CC2(F)F | CC12[CH-]N1[NH+](P)CC2(F)F | 275 ± 3 | 273 ± 3
N=C(C[N+](=O)[O-])OCc1ccc(N)cc1 | N=C(CN([O-])O)OC=C1C=CC(=[NH2+])C=C1 | 251 ± 10 | 194 ± 10
ClC1=CPCO1 | ClC1=C[P-]C[OH+]1 | 273 ± 2 | 254 ± 2
CCC1=CC(C)=CN(C)C1 | CCC1=CC(C)C=[N+](C)[CH-]1 | 205 ± 3 | 88 ± 3